Lowest calculated barriers found (gas phase, electronic energies; reactants and products apart; from a machine-learned potential)

reactant: C[C@H]1[C@@H]2/C(=N/N=S)[C@H]12
product: C[C@H]1C=C2N=NS[C@@H]21
reaction energy: -173 ± 2 kJ/mol
barrier: 27 ± 2 kJ/mol

reactant: C[C@H]1[C@@H]2/C(=N/N=S)[C@H]12
product: C[C@H]1[C@H]2[C@@H]1[C@@]21N=NS1
reaction energy: -59 ± 2 kJ/mol
barrier: 54 ± 2 kJ/mol

reactant: C=C=NC(C)(C)CCS
product: CC1=NC(C)(C)CCS1
reaction energy: -143 ± 3 kJ/mol
barrier: 133 ± 3 kJ/mol

reactant: C=C=NC(C)(C)CCS
product: CC#N.CC(C)=CCS
reaction energy: -32 ± 3 kJ/mol
barrier: 158 ± 3 kJ/mol

reactant: C=C=NC(C)(C)CCS
product: C=C(C)CCS.CC#N
reaction energy: -28 ± 3 kJ/mol
barrier: 159 ± 3 kJ/mol

reactant: C=C=NC(C)(C)CCS
product: C=C=NC(C)(C)C=C.S
reaction energy: 91 ± 3 kJ/mol
barrier: 306 ± 3 kJ/mol

reactant: C=C=NC(C)(C)CCS
product: C#CNC(C)(C)CCS
reaction energy: 62 ± 3 kJ/mol
barrier: 321 ± 3 kJ/mol

reactant: C=C=NC(C)(C)CCS
product: CC1(C)CCCC(S)=N1
reaction energy: -134 ± 3 kJ/mol
barrier: 337 ± 9 kJ/mol

reactant: CC(C)(C)CNC(=O)O
product: CC(C)(C)CN.O=C=O
reaction energy: 27 ± 3 kJ/mol
barrier: 192 ± 3 kJ/mol

reactant: CC(C)(C)CNC(=O)O
product: CC(C)(C)CN=C(O)O
reaction energy: 86 ± 3 kJ/mol
barrier: 221 ± 3 kJ/mol

reactant: CC(C)(C)CNC(=O)O
product: CC(C)(C)CN=C=O.O
reaction energy: 95 ± 3 kJ/mol
barrier: 244 ± 3 kJ/mol

reactant: CC(C)(C)CNC(=O)O
product: CC(C)(C)COC(=N)O
reaction energy: 98 ± 3 kJ/mol
barrier: 334 ± 3 kJ/mol

reactant: CC(C)(C)CNC(=O)O
product: CCC(C)(C)NC(=O)O
reaction energy: 0 ± 3 kJ/mol
barrier: 388 ± 3 kJ/mol

reactant: CC(C)(C)CNC(=O)O
product: CC(C)(C)C1NC1(O)O
reaction energy: 190 ± 3 kJ/mol
barrier: 393 ± 3 kJ/mol

reactant: CC(C)(C)CNC(=O)O
product: CC(C)(C)CO.N=C=O
reaction energy: 123 ± 3 kJ/mol
barrier: 442 ± 3 kJ/mol

reactant: CC/C=C(\C)CN=O
product: CC/C=C(C)/C=[NH+]\[O-]
reaction energy: -37 ± 2 kJ/mol
barrier: 190 ± 2 kJ/mol

reactant: CC/C=C(\C)CN=O
product: C/C=C/C1(C)CN1O
reaction energy: 20 ± 2 kJ/mol
barrier: 213 ± 2 kJ/mol

reactant: CC/C=C(\C)CN=O
product: CC[C@H]1ON=C[C@H]1C
reaction energy: -114 ± 2 kJ/mol
barrier: 229 ± 2 kJ/mol

reactant: CC/C=C(\C)CN=O
product: C=NO.CC#CCC
reaction energy: 85 ± 2 kJ/mol
barrier: 241 ± 2 kJ/mol

reactant: CC/C=C(\C)CN=O
product: CC/C=C(C)/C=N/O
reaction energy: -84 ± 2 kJ/mol
barrier: 243 ± 2 kJ/mol

reactant: C=C(F)C(=S)C1=NOO1.C=NC1=C(F)N=NO1
product: FC1=[N+]=NO/C1=N\CC/C(F)=C(/[S-])C1=NOO1
reaction energy: 28 ± 10 kJ/mol
barrier: 96 ± 10 kJ/mol

reactant: C=C(F)C(=S)C1=NOO1.C=NC1=C(F)N=NO1
product: C=N[C@]12ON(C[C@@]1(F)C(=S)C1=NOO1)N=C2F
reaction energy: 5 ± 5 kJ/mol
barrier: 105 ± 5 kJ/mol

reactant: C/C(Cl)=C1/S[C@H](P)O[C@@H]1C
product: C/C(Cl)=C(/SC=P)C(C)O
reaction energy: 37 ± 3 kJ/mol
barrier: 223 ± 3 kJ/mol

reactant: C/C(Cl)=C1/S[C@H](P)O[C@@H]1C
product: C/C(Cl)=C(/S)C(C)OC=P
reaction energy: 63 ± 3 kJ/mol
barrier: 240 ± 3 kJ/mol

reactant: C/C(Cl)=C1/S[C@H](P)O[C@@H]1C
product: C=C/C(SC(O)P)=C(\C)Cl
reaction energy: 54 ± 3 kJ/mol
barrier: 276 ± 3 kJ/mol

reactant: C/C(Cl)=C1/S[C@H](P)O[C@@H]1C
product: C=C=C1S[C@H](P)O[C@@H]1C.Cl
reaction energy: 130 ± 3 kJ/mol
barrier: 292 ± 3 kJ/mol

reactant: C/C(Cl)=C1/S[C@H](P)O[C@@H]1C
product: C.C=C(Cl)C1=COC(P)S1
reaction energy: 86 ± 3 kJ/mol
barrier: 338 ± 9 kJ/mol